Isomers by computed energy, eV (gas phase, no zero-point energy; best shapes found; ±0.02 eV)

C/C=N/CC(C)CO  0.00
CC1COCN(C)C1  0.09
CCN1CC(C)CO1  1.30